Calculated reactions, lowest barriers found (gas phase, electronic energies; reactants and products apart; closed-shell steps only)

reaction, barrier, reaction energy (kcal/mol)
CC(=O)NC(C)(C)C(C)C >> C/C(O)=N\C(C)(C)C(C)C  46 ± 1  +15 ± 1
CC(=O)NC(C)(C)C(C)C >> C.CC(C)C(C)(C)N=C=O  84 ± 1  +13 ± 1
CC(=O)NC(C)(C)C(C)C >> C.CC(=O)/N=C(\C)C(C)C  99 ± 1  +21 ± 1
C/C=C(/N)C(C)=S >> C=C/C(N)=C(/C)S  28 ± 1  +1 ± 1
C/C=C(/N)C(C)=S >> C[C@H]1C(=N)[C@]1(C)S  47 ± 1  +22 ± 1
C/C=C(/N)C(C)=S >> C=C[C@]1(N)S[C@H]1C  56 ± 1  +3 ± 1
C/C=C(/N)C(C)=S >> C/C=C1/NC1(C)S  61 ± 2  +25 ± 1
C/C=C(/N)C(C)=S >> CCC(=N)C(C)=S  63 ± 1  -4 ± 1
C#CC(C)N=C.C=C1C=CC1F >> C#C/C(C)=N/C[C@H]1C[C@H](F)C1=C  31 ± 1  -31 ± 1
C#CC(C)N=C.C=C1C=CC1F >> C=N[C@H](C)C1=CCC2=C[C@@H]1[C@@H]2F  35 ± 1  -14 ± 1
C#CC(C)N=C.C=C1C=CC1F >> C=NC(C)=C=C[C@]1(C)C=C[C@H]1F  35 ± 1  -31 ± 1
C#CC(C)N=C.C=C1C=CC1F >> C=N[C@H](C)C(=C)[C@@H]1C=C(F)C1=C  41 ± 1  -40 ± 1
C=CCON=C=O >> C=CCC(=O)N=O  34 ± 1  +6 ± 2
C=CCON=C=O >> O=C1C2CON1C2  36 ± 1  +8 ± 1
C=CCON=C=O >> C=CC=O.N#CO  40 ± 1  -23 ± 1
C=CCON=C=O >> O=C1CC=CON1  55 ± 1  -24 ± 1
C=CCON=C=O >> O=C1C=CCON1  57 ± 1  -24 ± 1
C=C(SC)SNNC >> C=C(S)SC.CN=N  34 ± 1  +6 ± 1
C=C(SC)SNNC >> CN=N.CSC(C)=S  34 ± 1  -6 ± 1
C=C(SC)SNNC >> CCC(=S)SNNC  72 ± 2  -14 ± 1
C=C(SC)SNNC >> CCC(=S)SC.N=N  75 ± 1  -6 ± 1
CNNCN >> N.[CH2-]/[NH+]=N/C  57 ± 1  +29 ± 1
CNNCN >> C=NNC.N  60 ± 1  +7 ± 1
CNNCN >> CN[N-]C[NH3+]  60 ± 1  +59 ± 1
CNNCN >> C=N.CNN  60 ± 1  +21 ± 1
CNNCN >> CN.N=CN  70 ± 1  -17 ± 1